Calculated reactions (gas phase, electronic energies; relative to separate molecules; closed-shell steps only; from a machine-learned potential, ±0.8 kcal/mol)

{"reactant": "O=C(F)[C@]12O[C@H]1C[C@H]2O", "reactions_kcal_mol": [{"product": "O=CCC1[OH+]/C1=C(/[O-])F", "barrier": 47.8}, {"product": "C=CC(O)(C=O)C(=O)F", "barrier": 48.9}, {"product": "O=C(F)[C@]1(O)C=C[C@H]1O", "barrier": 66.0}, {"product": "C[C@@H]1O[C@@]1(C=O)C(=O)F", "barrier": 80.5}]}

* * *

{"reactant": "C/N=N\\S.Cc1cc(=S)n(N)o1", "reactions_kcal_mol": [{"product": "C=C1ON(N)C(=S)C1N(C)NS", "barrier": 41.5, "type": "addition"}, {"product": "C=NN(S)C1(C)CC(=S)N(N)O1", "barrier": 43.8, "type": "addition"}, {"product": "C[C@H]1ON(N)C(=S)[C@@H]1N(C)N=S", "barrier": 50.9, "type": "addition"}]}

* * *

{"reactant": "O=C(O)C(F)Cc1ccccc1", "reactions_kcal_mol": [{"product": "O=C1O[C@]2(C=CC=CC2)C[C@H]1F", "barrier": 64.6}]}